Computed reactions and their energies (gas phase, electronic energies; reactants and products apart; closed-shell steps only; machine-learned potential)

C=C[SiH2]C(C)CC

| product | reaction energy (eV) | kind |
|---|---|---|
| C=CCC.CC=[SiH2] | 2.08 ± 0.02 |  |
| C=C[SiH2]C=C.CC | 0.96 ± 0.02 | loss of ethane |
| C.C=C[SiH2]/C=C\C | 0.79 ± 0.02 | loss of methane |
| CC1CCCC[SiH2]1 | -0.88 ± 0.02 |  |
| C[C@H]1CC[C@H](C)[SiH2]1 | -0.66 ± 0.02 |  |

CCCC(C)(CC)C(Cl)=C=O

| product | reaction energy (eV) | kind |
|---|---|---|
| CCC[C@]1(C)[C@@H](C)[C@]1(Cl)C=O | -0.08 ± 0.03 |  |
| CC[C@]1(C)C[C@H](C)C(=O)[C@@H]1Cl | -1.23 ± 0.03 |  |
| C=CC.CC/C(C)=C(/Cl)C=O | 0.69 ± 0.03 | loss of propene |
| CC[C@]1(C)CCCC(=O)[C@H]1Cl | -1.28 ± 0.03 |  |
| CC/C=C(\C)CC.OC#CCl | 2.54 ± 0.03 |  |
| C/C=C(\C)CCC.OC#CCl | 2.52 ± 0.03 |  |
| C=C(CC)CCC.O=C=CCl | 1.19 ± 0.03 |  |

C/C(O)=C(/N)C(O)CN

| product | reaction energy (eV) | kind |
|---|---|---|
| C[C@H](O)[C@@]1(N)NC[C@H]1O | 0.43 ± 0.03 |  |
| C/C(O)=C/N.NCC=O | 0.77 ± 0.03 |  |

CCCC#CCCN

| product | reaction energy (eV) | kind |
|---|---|---|
| C=C=CCCC.C=N | 1.12 ± 0.02 |  |
| C=C.C=C=CCCN | 1.29 ± 0.02 | loss of ethylene |
| C=CC#CCCC.N | 0.60 ± 0.02 | loss of ammonia |
| C=C=C(CN)CCC | 0.11 ± 0.02 | [1,3] shift of a group |

NOCSC=O.OC1=NCCC1

| product | reaction energy (eV) | kind |
|---|---|---|
| NOCSC(O)N1CCCC1=O | -0.95 ± 0.04 | addition |
| NOCSC(O)N1CCC=C1O | 0.25 ± 0.04 | addition |
| NOCS[C@H](O)[C@@]1(O)CCC=N1 | -0.21 ± 0.04 | addition |

C=C1CCCC1(CC)OC

| product | reaction energy (eV) | kind |
|---|---|---|
| C=C.COC1=C(C)CCC1 | 1.04 ± 0.02 | loss of ethylene |
| C=C1CCC=C1CC.CO | 0.48 ± 0.02 | loss of methanol |
| C=C1CCC/C1=C\C.CO | 0.64 ± 0.02 | loss of methanol |